Computed activation energies (electronic energies, gas phase; closed-shell steps only; machine-learned potential, ±0.5 kcal/mol)

Reactant: C=C1CC1(N)C[SiH3]
Product: C=C1C=C1C[SiH3].N
Barrier: 62.9 kcal/mol

Reactant: C=C1CC1(N)C[SiH3]
Product: C=C1CC1=N.C[SiH3]
Barrier: 108.3 kcal/mol